Easiest reactions found, calculated (electronic energies, gas phase; products apart; ±1.9 kJ/mol)

C=NC1C=CS1
1. C=N/C=C/C=S; Ea = 70 kJ/mol; ΔE -33 kJ/mol  (ring opening)
2. C=N/C=C\C=S; Ea = 99 kJ/mol; ΔE -32 kJ/mol  (ring opening)
3. C#N.C1=CSC1; Ea = 223 kJ/mol; ΔE +15 kJ/mol  (loss of hydrogen cyanide)